Calculated reaction energies (gas phase, no zero-point energy; reactants and products apart; from a machine-learned potential, ±0.03 eV)

# N=CC(=O)CF.SN1C=C1

| product | reaction energy (eV) |
|---|---|
| N=C/C(=C\F)OC1CN1S | -1.93 |


# C=C=C(C)/C([SiH3])=C\C

| product | reaction energy (eV) |
|---|---|
| C=C/C(C)=C(/[SiH3])C=C | -0.47 |
| C=C1C(C)=C([SiH3])C1C | -0.42 |
| C=C/C(C)=C1\[SiH2]C1C | 0.06 |
| C=CC1([SiH3])C(C)=C1C | 0.73 |


# CCN1CCOC(O)O1

| product | reaction energy (eV) |
|---|---|
| CCN(O)CCOC=O | -0.09 |
| CCN(CCO)OC=O | 0.06 |
| C/C=N/CCOC(O)O | -1.14 |
| CCNC1CO1.O=CO | -0.36 |
| C=C.OC1OCCNO1 | 1.15 |
| C=CN(CC)OC(O)O | 0.38 |